Calculated reaction path (gas phase, no zero-point energy; from a machine-learned potential, ±1.7 kJ/mol)

COOc1ccc(O)cc1 → C=O.O=C1C=CC(O)=CC1 (loss of formaldehyde)

Start (Å)
C 0.38 0.95 0.85
C -0.57 0.50 -0.05
C -1.00 -0.83 -0.02
C -0.48 -1.70 0.92
C 0.46 -1.25 1.84
C 0.89 0.08 1.81
O -1.10 1.42 -0.92
O -1.14 0.84 -2.26
C 0.07 1.24 -2.88
O 0.93 -2.15 2.74
H 0.71 1.98 0.81
H -1.74 -1.16 -0.74
H -0.80 -2.73 0.96
H 1.62 0.43 2.53
H 0.03 0.81 -3.87
H 0.12 2.33 -2.94
H 0.93 0.85 -2.34
H 1.57 -1.72 3.31

Saddle point (Å), 69 kJ/mol above the start
C 0.06 0.98 0.60
C -1.18 0.56 -0.02
C -1.48 -0.86 0.00
C -0.67 -1.73 0.66
C 0.50 -1.26 1.33
C 0.86 0.07 1.31
O -1.88 1.38 -0.64
O -0.66 1.48 -2.56
C 0.58 1.28 -2.19
O 1.20 -2.22 1.98
H 0.23 2.04 0.67
H -2.37 -1.19 -0.52
H -0.89 -2.78 0.71
H 1.74 0.40 1.83
H 1.06 0.36 -2.57
H 1.24 2.16 -2.23
H 0.57 1.04 -1.02
H 1.97 -1.82 2.40

Product (Å), -137 kJ/mol from the start
C 0.86 0.96 0.94
C -0.35 0.57 0.11
C -0.77 -0.84 0.13
C -0.04 -1.76 0.78
C 1.17 -1.42 1.52
C 1.61 -0.15 1.59
O -0.96 1.40 -0.54
O -1.79 1.83 -4.66
C -1.87 1.62 -3.47
O 1.75 -2.50 2.10
H 0.49 1.66 1.70
H -1.65 -1.11 -0.43
H -0.32 -2.81 0.77
H 2.51 0.09 2.14
H -1.70 0.62 -3.05
H -2.11 2.41 -2.75
H 1.51 1.55 0.29
H 2.55 -2.22 2.57

Bond lengths, start to saddle to product (Å; atoms in order): O7–O8 1.46, 2.28, 4.23; C9–H17 1.09, 1.20, 5.06; C1–H17 3.24, 1.70, 1.09


NC1(CO)CN1 → N=C(CN)CO

Start (Å)
N -0.98 0.25 -1.13
C 0.06 0.11 -0.16
C -0.03 -1.21 0.55
O -1.30 -1.38 1.14
C 0.55 1.29 0.57
N 1.39 0.65 -0.47
H -0.74 -0.26 -1.97
H -1.10 1.22 -1.40
H 0.71 -1.27 1.34
H 0.17 -2.02 -0.17
H -1.93 -1.04 0.50
H 0.18 2.27 0.31
H 0.83 1.16 1.61
H 2.11 0.08 -0.03

Saddle point (Å), 213 kJ/mol above the start
N -0.36 0.23 -1.42
C -0.14 -0.07 -0.17
C -0.47 -1.39 0.43
O -1.41 -1.26 1.48
C 0.51 1.06 0.55
N 1.61 1.21 -0.41
H -0.57 -0.51 -2.08
H 0.40 0.99 -1.61
H 0.45 -1.78 0.88
H -0.81 -2.09 -0.33
H -2.24 -0.96 1.12
H -0.18 1.92 0.66
H 0.79 0.74 1.56
H 2.35 1.74 0.03

Product (Å), -44 kJ/mol from the start
N -0.03 -0.23 -1.63
C -0.06 -0.28 -0.36
C -0.78 -1.35 0.43
O -1.43 -0.85 1.58
C 0.69 0.75 0.45
N 1.64 1.48 -0.37
H -0.59 -0.98 -2.04
H 1.33 1.45 -1.34
H -0.04 -2.07 0.79
H -1.47 -1.88 -0.23
H -2.15 -0.28 1.31
H -0.07 1.39 0.92
H 1.19 0.24 1.27
H 1.69 2.45 -0.08

Changing bonds at start, saddle and product (Å; atoms numbered as listed): N1–H8 1.01, 1.09, 2.18; C2–N6 1.47, 2.18, 2.44; N6–H8 2.72, 1.72, 1.01